Computed reactions, easiest found (electronic energies, gas phase; relative to separate molecules; ±1.8 kJ/mol)

Reactant: C#N.O=[N+]([O-])O
Product: N=CO[N+](=O)[O-]
Barrier: 96 kJ/mol
Reaction energy: -1 kJ/mol

Reactant: C#N.O=[N+]([O-])O
Product: ON1OC=NO1
Barrier: 192 kJ/mol
Reaction energy: 105 kJ/mol

Reactant: C#N.O=[N+]([O-])O
Product: O=[N+]([O-])/N=C\O
Barrier: 229 kJ/mol
Reaction energy: -97 kJ/mol